Calculated start, saddle point and product (gas phase, electronic energies; ±0.8 kcal/mol)

C=C1C[C@@H](Cl)[C@]1(Cl)Br → Br.C=C1CC(Cl)=C1Cl (loss of hydrogen bromide)

Start (Å)
C -1.71 0.98 0.48
C -0.53 0.41 0.30
C 0.22 -0.78 0.89
C 1.03 -0.85 -0.43
Cl 0.39 -2.09 -1.53
C 0.52 0.58 -0.77
Cl 0.01 0.99 -2.39
Br 1.89 1.85 -0.17
H -2.04 1.77 -0.18
H -2.37 0.66 1.27
H -0.37 -1.66 1.12
H 0.85 -0.51 1.73
H 2.10 -0.97 -0.38

Saddle point (Å), 50 kcal/mol above the start
C -1.62 1.22 0.65
C -0.67 0.37 0.22
C 0.06 -0.84 0.77
C 0.84 -0.88 -0.58
Cl 0.93 -2.35 -1.53
C -0.02 0.22 -1.03
Cl -0.21 0.93 -2.53
Br 2.74 1.40 0.22
H -2.00 2.00 -0.01
H -2.03 1.15 1.64
H -0.59 -1.71 0.91
H 0.69 -0.67 1.63
H 1.88 -0.47 -0.42

Product (Å), 13 kcal/mol from the start
C -1.54 1.22 0.71
C -0.79 0.26 0.18
C -0.12 -1.01 0.70
C 0.37 -1.15 -0.73
Cl 1.34 -2.30 -1.49
C -0.24 -0.02 -1.14
Cl -0.34 0.79 -2.63
Br 3.09 1.19 0.45
H -1.90 2.04 0.10
H -1.81 1.21 1.76
H -0.80 -1.80 1.03
H 0.67 -0.85 1.44
H 2.07 0.80 -0.46

Bond lengths, start to saddle to product (Å; atoms in order): C4–H13 1.08, 1.13, 2.60; C6–Br8 1.96, 3.25, 3.89; Br8–H13 2.83, 2.16, 1.42


O=C(C#COC1=CN1)C1CO1 → N=C[C]OC#CC(=O)C1CO1 (ring opening)

Start (Å)
O -1.46 -2.39 -0.45
C -0.74 -1.76 0.30
C -0.38 -0.37 0.06
C -0.10 0.78 -0.12
O 0.22 2.04 -0.30
C -0.27 2.59 -1.43
C -0.91 2.55 -2.52
N -0.36 3.94 -1.87
C -0.15 -2.39 1.52
C 1.27 -2.15 1.84
O 0.23 -1.51 2.57
H -1.67 2.27 -3.23
H 0.49 4.17 -2.37
H -0.62 -3.31 1.81
H 1.85 -1.50 1.21
H 1.80 -2.92 2.38

Saddle point (Å), 21 kcal/mol above the start
O -1.82 -2.29 -0.30
C -1.08 -1.58 0.34
C -1.16 -0.13 0.32
C -1.13 1.07 0.30
O -1.08 2.38 0.27
C -0.75 2.94 -0.93
C -0.50 2.28 -2.07
N 0.72 2.86 -1.89
C 0.01 -2.17 1.17
C 1.33 -1.52 1.19
O 0.45 -1.40 2.29
H -0.85 1.47 -2.69
H 1.44 2.12 -1.91
H -0.07 -3.23 1.33
H 1.48 -0.61 0.62
H 2.21 -2.14 1.35

Product (Å), -2 kcal/mol from the start
O -1.25 -2.46 -0.31
C -0.69 -1.66 0.40
C -0.96 -0.24 0.33
C -1.09 0.95 0.18
O -1.36 2.25 0.18
C -1.33 3.01 -0.91
C -0.81 2.31 -2.11
N 0.35 1.80 -2.06
C 0.37 -2.08 1.37
C 1.58 -1.27 1.52
O 0.56 -1.24 2.50
H -1.40 2.44 -3.02
H 0.67 1.51 -2.98
H 0.40 -3.15 1.56
H 1.68 -0.36 0.93
H 2.49 -1.77 1.82

Bond lengths, start to saddle to product (Å; atoms in order): C6–N8 1.42, 1.76, 2.37